Isomers, calculated energies in kJ/mol (gas phase, no zero-point energy; best shapes found; ±2 kJ/mol)

C=CC(=C)/C=C/C#N < C=CC1=CC1CC#N < C/C=C1C=C/1CC#N < C=C=NC1C=C1C=C < C=C=NC1(C=C)C=C1 < C1=C2[C@@H]3C(=NC1)C[C@H]23
0, 122, 159, 244, 264, 337